Calculated reactions, lowest barriers found (gas phase, no zero-point energy; products apart, ions in contact; closed-shell steps only; from a machine-learned potential)

{
  "reactant": "C=CCC(N)Cc1ccc(Cl)cc1",
  "reactions_kcal_mol": [
    {
      "product": "N[C@@H]1CC2=C[C@H]3C(Cl)=C[C@@H]2C[C@H]3C1",
      "barrier": 59,
      "reaction_energy": 35,
      "error": 1
    },
    {
      "product": "C=C1C=CC(Cl)=CC1.C=CCC=N",
      "barrier": 67,
      "reaction_energy": 51,
      "error": 1
    },
    {
      "product": "C=CC/C=C/c1ccc(Cl)cc1.N",
      "barrier": 67,
      "reaction_energy": 14,
      "error": 1,
      "type": "loss of ammonia"
    },
    {
      "product": "C=CCC=N.Cc1ccc(Cl)cc1",
      "barrier": 77,
      "reaction_energy": 19,
      "error": 2
    },
    {
      "product": "C=CC[C@@H]1CC2=CC=C(Cl)C[C@@H]2N1",
      "barrier": 110,
      "reaction_energy": 22,
      "error": 1
    }
  ]
}

---

{
  "reactant": "C[C@@H](N)C[C@](C)(CN)OCO",
  "reactions_kcal_mol": [
    {
      "product": "C=O.C[C@@H](N)C[C@@](C)(O)CN",
      "barrier": 51,
      "reaction_energy": 12,
      "error": 1,
      "type": "loss of formaldehyde"
    },
    {
      "product": "C/C=C/C(C)(CN)OCO.N",
      "barrier": 80,
      "reaction_energy": 18,
      "error": 1,
      "type": "loss of ammonia"
    },
    {
      "product": "COC(C)(CN)CC(C)=N.O",
      "barrier": 95,
      "reaction_energy": 12,
      "error": 1,
      "type": "loss of water"
    }
  ]
}

---

{
  "reactant": "NCCCCl",
  "reactions_kcal_mol": [
    {
      "product": "C=CCN.Cl",
      "barrier": 60,
      "reaction_energy": 20,
      "error": 1,
      "type": "loss of hydrogen chloride"
    },
    {
      "product": "C=C.NCCl",
      "barrier": 64,
      "reaction_energy": 22,
      "error": 1,
      "type": "loss of ethylene"
    },
    {
      "product": "C1C[NH2+]C1.[Cl-]",
      "barrier": 65,
      "reaction_energy": 16,
      "error": 1,
      "type": "loss of chloride"
    },
    {
      "product": "C=CCCl.N",
      "barrier": 66,
      "reaction_energy": 16,
      "error": 1,
      "type": "loss of ammonia"
    },
    {
      "product": "CC(Cl)CN",
      "barrier": 71,
      "reaction_energy": -3,
      "error": 1
    },
    {
      "product": "CCC=N.Cl",
      "barrier": 71,
      "reaction_energy": 12,
      "error": 1,
      "type": "loss of hydrogen chloride"
    },
    {
      "product": "C=N.CCCl",
      "barrier": 86,
      "reaction_energy": 22,
      "error": 2
    },
    {
      "product": "C=CCl.[CH2-][NH3+]",
      "barrier": 88,
      "reaction_energy": 92,
      "error": 1
    },
    {
      "product": "N=CCCCl.[H][H]",
      "barrier": 106,
      "reaction_energy": 30,
      "error": 1,
      "type": "loss of hydrogen"
    },
    {
      "product": "C=CN.CCl",
      "barrier": 111,
      "reaction_energy": 21,
      "error": 1,
      "type": "loss of chloromethane"
    },
    {
      "product": "CC(N)CCl",
      "barrier": 119,
      "reaction_energy": -2,
      "error": 1
    }
  ]
}

---

{
  "reactant": "CS(=O)(=O)CC(N)c1ccc(C#N)cc1",
  "reactions_kcal_mol": [
    {
      "product": "CS(=O)(O)=CC(N)c1ccc(C#N)cc1",
      "barrier": 65,
      "reaction_energy": 45,
      "error": 1,
      "type": "[1,3] hydrogen shift"
    }
  ]
}